Isomers, calculated energies in kcal/mol (electronic energies, gas phase; best shapes found; machine-learned potential)

| isomer | energy |
|---|---|
| C=C=C=CC(=C)O | 0.0 |
| CC#CC1CC1=O | 8.8 ± 0.3 |
| C#CC(O)C#CC | 18.3 ± 0.3 |
| C=C1OC1C#CC | 18.4 ± 0.3 |

---

| isomer | energy |
|---|---|
| CCC/N=C(\F)C1PS1 | 0.0 |
| CCC/N=C(\F)C(=P)S | 13.6 ± 0.6 |
| CCC/N=C(\F)C(P)=S | 16.8 ± 0.6 |

---

| isomer | energy |
|---|---|
| C=C(CN)C(=C)C(C)=C=O | 0.0 |
| C=C(C#COC)C(=C)CN | 40.5 ± 0.7 |
| C=C(CN)C(C)=C=C1CO1 | 43.3 ± 0.7 |
| C=C1[C-]=C(OC)[NH2+]CC1=C | 63.1 ± 0.7 |

---

| isomer | energy |
|---|---|
| N[C@@H](F)C#CC[C@H]1SC1=O | 0.0 |
| NC(F)C#CCC(=S)C=O | 1.5 ± 0.7 |
| NC(F)C#CCC(S)=C=O | 2.8 ± 0.7 |
| C=C=C(SC=C=O)C(N)F | 3.2 ± 0.7 |
| N[C@@H](F)C1=C2C[C@H]2C(=S)O1 | 16.0 ± 0.7 |

---

| isomer | energy |
|---|---|
| C=C(Br)C(=N)C(=C)CC | 0.0 |
| C=C(Br)C1(N)CCC1=C | 10.4 ± 0.6 |
| C#CCC/C(N)=C(\C)Br | 12.7 ± 0.6 |
| C=C(Br)[C@@]12CC[C@]1(C)N2 | 16.7 ± 0.6 |
| C=C1CC[C@@]12N[C@]2(C)Br | 18.3 ± 0.6 |

---

| isomer | energy |
|---|---|
| C/N=C(\Cl)C(C)(C)N | 0.0 |
| CNC(C)(C)C(=N)Cl | 2.8 ± 0.6 |
| C=C(C)C(N)(Cl)NC | 9.6 ± 0.6 |
| CNC1(Cl)NC1(C)C | 18.4 ± 0.6 |

---

| isomer | energy |
|---|---|
| C=C(C=N)CCO | 0.0 |
| O=CCC1CNC1 | 11.1 ± 0.5 |
| OCCC1=CNC1 | 24.4 ± 0.5 |
| C1CC2(CNC2)O1 | 27.8 ± 0.5 |
| OCCC1C=[NH+][CH-]1 | 57.7 ± 0.5 |

---

| isomer | energy |
|---|---|
| C[C@@H]1S[C@@](Cl)(C=O)C=C1[SiH2]S | 0.0 |
| CC#C[C@H]1[SiH2]S[C@H](O)[C@@]1(S)Cl | 25.9 ± 0.8 |
| CC#C[C@@H]([SiH2]S)[C@](S)(Cl)C=O | 33.1 ± 0.8 |
| CC(=C=C[SiH2]S)O/C=C(/S)Cl | 48.1 ± 0.8 |

---

| isomer | energy |
|---|---|
| O/C=N\c1ccco1 | 0.0 |
| O=C/N=C1\CC=CO1 | 4.9 ± 0.6 |
| O=C/C=C\C=N/C=O | 19.9 ± 0.6 |

---

| isomer | energy |
|---|---|
| CN[C@@]1(C)O[C@H](Br)C=C1O | 0.0 |
| CN[C@@](C)(O)[C@@H](O)C#CBr | 39.6 ± 0.7 |
| CN[C@@](C)(O)[C@H]1O/C1=C/Br | 43.0 ± 0.7 |